Calculated barriers (gas phase, no zero-point energy; closed-shell steps only)

**NC1(C#CF)CC1**
→ [NH3+]C1(C#CF)[CH-]C1: Ea = 306 ± 2 kJ/mol  ([1,3] hydrogen shift)
→ F/C=C1/NC12CC2: Ea = 359 ± 2 kJ/mol
→ C#CF.N=C1CC1: Ea = 362 ± 2 kJ/mol

**C=C(CC(C)(C)C)OC**
→ C=C(C)C.C=C(C)OC: Ea = 259 ± 2 kJ/mol
→ CCC(=O)CC(C)(C)C: Ea = 315 ± 2 kJ/mol  ([1,3] shift of a group)
→ C#CCC(C)(C)C.CO: Ea = 342 ± 2 kJ/mol  (loss of methanol)
→ C=C=CC(C)(C)C.CO: Ea = 351 ± 2 kJ/mol  (loss of methanol)
→ CC(C)(C)CC1CCO1: Ea = 361 ± 8 kJ/mol